[1,2] hydrogen shift: 10 computed examples (electronic energies, gas phase; closed-shell steps only; machine-learned potential)

(barrier, reaction energy; kcal/mol)
C/C=C/C=C=CO>>C/C=C/C=C\[C]O  60.0 ± 0.4  27.8 ± 0.3
C/N=C\C1(C)CCCC(F)=N1>>CN[C]C1(C)CCCC(F)=N1  78.7 ± 0.8  23.4 ± 0.8
CCC1(N)CCOCC1>>CCC1(N)C[CH-][OH+]CC1  95.4 ± 0.6  80.7 ± 0.6
NC1=[NH+]SC[BH-]1Br>>NC1NSCB1Br  27.4 ± 0.5  15.6 ± 0.5
CN1CC1(C)OCCS>>C[NH+]1[CH-]C1(C)OCCS  68.9 ± 0.6  46.4 ± 0.6
CC1(N)CC=NO1>>CC1(N)C[C]NO1  73.6 ± 0.5  35.2 ± 0.5
C=N/C=C(/F)C#N>>[CH]N/C=C(/F)C#N  88.9 ± 0.5  38.5 ± 0.5
CS/N=C(\CCl)OCF>>[CH2-][SH+]/N=C(\CCl)OCF  77.6 ± 0.7  51.8 ± 0.6
CCC1(C)CCCC=N1>>CCC1(C)CCC[C]N1  80.9 ± 0.6  35.1 ± 0.6
CCC1=NN2C[C@H]2[C@@H]1CF>>CCC1=N[NH+]2[CH-]C2C1CF  67.3 ± 0.7  48.7 ± 0.7